Ring closure (ring of 6), calculated (gas phase, no zero-point energy; closed-shell steps only; machine-learned potential, ±0.6 kcal/mol)

barrier in kcal/mol
- C#C/N=C(\C#C)OC → COC1=C=CC=C=N1: 22
- CC=C=C=C(O)/N=C\CC → CC[C@H]1N=C(O)C#C[C@@H]1C: 25
- C=C(C)/C=[NH+]/CN → CC1=CNC[NH2+]C1: 41
- C=C=C=C1CNP(C(=S)Cl)C1 → S=C(Cl)P1C[C-]2C#CC[NH+]1C2: 72